Calculated reaction energies (gas phase, no zero-point energy; products apart; closed-shell steps only; from a machine-learned potential)

CN(C)[C@:1]1([Cl:2])[C@H:3]2N([SiH3:4])[P:5]12>>CN(C)[C:1]1=[CH:3]N([SiH2:4][Cl:2])[PH:5]1
broken C1–Cl2, C3–P5, Si4–H6; formed Cl2–Si4, P5–H6
reaction energy -51.6 ± 0.6 kcal/mol

CN(C)[C@:1]1(Cl)[C@H:2]2[N:3]([SiH3])[P:4]12>>CN(C)/[C:1](Cl)=[CH:2]\[P:4]=[N:3]/[SiH3]
broken C1–P4, C2–N3
reaction energy -22.7 ± 0.6 kcal/mol

CN(C)[C@:1]1(Cl)[C@H:2]2[N:3]([SiH3])[P:4]12>>CN(C)/[C:1](Cl)=[P:4]\[CH:2]=[N:3]/[SiH3]
broken C1–C2, N3–P4
reaction energy -6.3 ± 0.6 kcal/mol

CN(C)[C@:1]1(Cl)[C@H:2]2N([SiH3])[P:3]12>>CN(C)/[C:1](Cl)=[C:2]1/N([SiH3])[PH:3]1
broken C1–P3, C2–H4; formed P3–H4
reaction energy -0.2 ± 0.6 kcal/mol

CN(C)[C@]1(Cl)[C@H]2[N:1]([SiH3:2])[P:3]21>>CN(C)[C@]1(Cl)[C@H]2[NH:1][SiH2:2][P:3]21
broken N1–P3, Si2–H4; formed N1–H4, Si2–P3
reaction energy -25.0 ± 0.6 kcal/mol

CP[N:1]([OH:2])[CH2:3]CO>>CP/[N:1]=[CH:3]/CO.[OH2:2]
broken N1–O2, C3–H4; formed O2–H4
reaction energy -25.4 ± 0.5 kcal/mol

CC1=[C:4](Cl)CC(=O)[C:3]1(C)[CH2:2][CH3:1]>>CC1=[C:3](C)C(=O)C[CH:4]1Cl.[CH2:1]=[CH2:2]
broken C1–H5, C2–C3; formed C4–H5
reaction energy +22.0 ± 0.8 kcal/mol

CC1=C(Cl)CC(=[O:4])[C:3]1(C)[CH2:2][CH3:1]>>CC1=C(Cl)CC([OH:4])=[C:3]1C.[CH2:1]=[CH2:2]
broken C1–H5, C2–C3; formed O4–H5
reaction energy +37.8 ± 0.8 kcal/mol

CC[C:1]1(C)C(C)=C(Cl)[CH2:3][C:2]1=O>>CC/[C:1](C)=C(C)\C(Cl)=[CH:3]/[CH:2]=O
broken C1–C2, C3–H4; formed C2–H4
reaction energy +25.0 ± 0.8 kcal/mol

CCC1(C)C(=O)[CH2:1]C(Cl)=[C:2]1C>>CC[C@]1(C)C(=O)[CH:1]=C(Cl)[C@@H:2]1C
broken C1–H3; formed C2–H3
reaction energy +1.4 ± 0.8 kcal/mol

CCC1(C)C(C)=C(Cl)[CH2:2]C1=[O:1]>>CCC1(C)C(C)=C(Cl)[CH:2]=C1[OH:1]
broken C2–H3; formed O1–H3
reaction energy +10.7 ± 0.8 kcal/mol

CCC1(C)C([CH3:4])=[C:3](Cl)C[C:1]1=[O:2]>>CC[C@]1(C)C(=[CH2:4])[C@@:3]2(Cl)C[C@@:1]12[OH:2]
broken C4–H5; formed C1–C3, O2–H5
reaction energy +49.9 ± 0.8 kcal/mol

CC(P)([BH-]1CC1(Cl)C#[N:2])[C:1](C)=[NH2+]>>CC1(P)[BH-]2CC2(Cl)C#[N+:2][C:1]1(C)N
formed C1–N2
reaction energy +17.9 ± 0.8 kcal/mol

CC(C)([C:2](S)=[CH2:1])/[CH:3]=N/[NH2:4]>>CC1(C)[C@:2](S)([CH3:1])[C@@H:3]1N=[NH:4]
broken N4–H5; formed C1–H5, C2–C3
reaction energy +8.9 ± 0.6 kcal/mol

CC(C)(/C=N/N)C(=[CH2:1])[SH:2]>>CC(C)(/C=N/N)C([CH3:1])=[S:2]
broken S2–H3; formed C1–H3
reaction energy -4.8 ± 0.6 kcal/mol

C=C(S)C(C)(C)/[CH:1]=[N:2]/[NH2:3]>>C=C(S)C(C)(C)[C:1]#[N:2].[NH3:3]
broken C1–H4, N2–N3; formed N3–H4
reaction energy -19.6 ± 0.6 kcal/mol

C[C:3](C)(/C=[N:4]/N)[C:2](S)=[CH2:1]>>C[C:3](C)=C[NH:4]N.S[C:2]#[CH:1]
broken C1–H5, C2–C3; formed N4–H5
reaction energy +48.9 ± 0.6 kcal/mol

O=NC(=O)[C:5](=O)[O:4][CH2:3][N:2]=C=[CH2:1]>>O=NC(=O)[C:5](=O)[CH2:1]C#[N:2].[CH2:3]=[O:4]
broken N2–C3, O4–C5; formed C1–C5
reaction energy +3.9 ± 2.1 kcal/mol

C=[C:1]=N[CH2:2][O:3]C(C(=O)N=O)=[O:4]>>C=[C:1](N=[CH2:2])[O:4]C(C(=O)N=O)=[O:3]
broken C2–O3; formed C1–O4
reaction energy -3.6 ± 2.1 kcal/mol

C=C=N[CH2:1]OC(=O)C(=O)[N:2]=[O:3]>>C=C=N[CH:1]1OC(=O)C(=O)[N:2]1[OH:3]
broken C1–H4; formed C1–N2, O3–H4
reaction energy -34.6 ± 2.1 kcal/mol

CC[C@@:1]([C@H](C)N=N)([Cl:2])[CH:3](C)C>>CC[C:1](C(C)N=N)=[C:3](C)C.[ClH:2]
broken C1–Cl2, C3–H4; formed Cl2–H4
reaction energy +15.3 ± 0.8 kcal/mol

CC[C@@](Cl)(C(C)C)[C@H:1](C)N=[NH:2]>>CCC(Cl)(C(C)C)/[C:1](C)=N/[NH2:2]
broken C1–H3; formed N2–H3
reaction energy -11.1 ± 0.8 kcal/mol

C=NCC(C)(C)C[CH:1]([CH3:2])[NH2:3]>>C=NCC(C)(C)C[CH:1]=[CH2:2].[NH3:3]
broken C1–N3, C2–H4; formed N3–H4
reaction energy +15.4 ± 0.7 kcal/mol

C=NCC(C)(C)[CH2:1][CH:2](C)[NH2:3]>>C=NCC(C)(C)[CH3:1].C[CH:2]=[NH:3]
broken C1–C2, N3–H4; formed C1–H4
reaction energy +16.1 ± 0.7 kcal/mol

C=NCC(C)(C)C[CH:1]([CH3:2])[NH2:3]>>C=NCC(C)(C)C[CH:1]=[NH:3].[CH4:2]
broken C1–C2, N3–H4; formed C2–H4
reaction energy +15.4 ± 0.7 kcal/mol

CC(CC(C)(C)C[N:2]=[CH2:1])[NH2:3]>>CC1CC(C)(C)C[NH:2][CH2:1][NH:3]1
broken N3–H4; formed C1–N3, N2–H4
reaction energy -10.0 ± 0.7 kcal/mol

BCO[CH:1]1C=C(CO)[CH2:2]1>>BCO/[CH:1]=C/C(CO)=[CH2:2]
broken C1–C2
reaction energy -12.3 ± 0.6 kcal/mol

BC[O:1][CH:2]1C=C(CO)[CH2:3]1>>BC[OH:1].OCC1=[CH:3][CH:2]=C1
broken O1–C2, C3–H4; formed O1–H4
reaction energy +53.0 ± 0.6 kcal/mol

C=CC(C1=C(C#[C:2]C)C1)=[O:1]>>C=CC1=C2CC2=C=[C:2](C)[O:1]1
formed O1–C2
reaction energy +37.6 ± 0.5 kcal/mol

C=CC(=O)C1=[C:1](C#C[CH3:2])[CH2:3]1>>C=CC(=O)C(=[C:1]=C=C=[CH2:2])[CH3:3]
broken C1–C3, C2–H4; formed C3–H4
reaction energy -8.8 ± 0.4 kcal/mol

C=CC(=O)C1=C(C#[C:1]C)[CH2:2]1>>C=CC(=O)C1=[CH:2]C1=C=[CH:1]C
broken C2–H3; formed C1–H3
reaction energy +14.4 ± 0.4 kcal/mol

N=C(N)O[C@H:1]1[NH:2][C@@H:3](F)[O:4]1>>F[CH:3]=[O:4].N=C(N)O[CH:1]=[NH:2]
broken C1–O4, N2–C3
reaction energy -2.6 ± 0.6 kcal/mol

N=C(N)O[C@H:1]1[NH:2][C@@H:3](F)[O:4]1>>F[CH:3]=[NH:2].N=C(N)O[CH:1]=[O:4]
broken C1–N2, C3–O4
reaction energy -1.9 ± 0.6 kcal/mol

CC[C@@H](O)[C@@:1](C)([OH:2])[CH2:3]Cl>>CCC(O)/[C:1](C)=[CH:3]\Cl.[OH2:2]
broken C1–O2, C3–H4; formed O2–H4
reaction energy +18.2 ± 0.6 kcal/mol

CC[C@@H](O)[C@@:1](CCl)([CH3:2])[OH:3]>>CCC(O)[C:1](CCl)=[CH2:2].[OH2:3]
broken C1–O3, C2–H4; formed O3–H4
reaction energy +18.2 ± 0.6 kcal/mol

CC[C@@H](O)[C@@:1](C)([OH:2])[CH2:3]Cl>>CCC(O)[C:1](C)=[O:2].Cl[CH3:3]
broken C1–C3, O2–H4; formed C3–H4
reaction energy +11.5 ± 0.6 kcal/mol

CC[C@@H:1]([OH:2])[C@@:3](C)(O)CCl>>CC[CH:1]=[O:2].C[CH:3](O)CCl
broken C1–C3, O2–H4; formed C3–H4
reaction energy +16.1 ± 0.6 kcal/mol

CC[C@@H:1](O)[C@:2](C)(CCl)[OH:3]>>CC[CH2:1]O.C[C:2](CCl)=[O:3]
broken C1–C2, O3–H4; formed C1–H4
reaction energy +18.1 ± 0.6 kcal/mol